Addition: 10 computed examples (gas phase, electronic energies; relative to separate molecules; closed-shell steps only; machine-learned potential)

(reaction energy, barrier; eV)
Br.C=CC(=O)CC(=C)C | C=CC(=O)CC(C)(C)Br | -0.97 ± 0.03 | 1.12 ± 0.03
CC(=O)/C=C/CF.O=CO | C=C(/C=C/CF)OC(O)O | 0.43 ± 0.03 | 1.62 ± 0.03
C#C/C=C/C(C)=O.CCO | C#CC(/C=C(/C)O)CCO | -0.35 ± 0.02 | 2.34 ± 0.02
C=CO.CC(=O)/C=C/CN | C=C(/C=C/CN)OCCO | -0.10 ± 0.03 | 2.23 ± 0.03
C=CC(=O)CBr.C=COC | C=COCC/C=C(\O)CBr | -0.76 ± 0.03 | 2.18 ± 0.03
CC(=O)/C=C/[SiH3].CC(=O)O | CC(=O)CC([SiH3])OC(C)=O | -0.47 ± 0.03 | 1.35 ± 0.03
C=CC(=O)CC(F)F.NO | C=CC(O)(CC(F)F)NO | -0.39 ± 0.03 | 1.19 ± 0.03
CC(=O)/C=C/c1ccc(C)cc1.S | CC(=O)C(S)Cc1ccc(C)cc1 | -0.73 ± 0.04 | 2.25 ± 0.04
C=CC(=O)CC=O.F | CC(F)C(=O)CC=O | -0.58 ± 0.02 | 2.16 ± 0.02
C#CCC(=O)C=C.c1ccncc1 | C#CC/C(O)=C\Cc1ccccn1 | -0.72 ± 0.04 | 3.56 ± 0.04